Isomers, calculated energies in kJ/mol (gas phase, no zero-point energy; best shapes found; ±2 kJ/mol)

isomer,energy
CCOC(=O)C(Br)CC,0
C/C=C(\Br)C(O)OCC,111
CCOC(O)/C=C(/C)Br,113

isomer,energy
Oc1cc(Br)ccn1,0
O=c1cc(Br)cc[nH]1,2
O=C1CC(Br)=CC=N1,99
O=C1N=C[C@H]2[C@H](Br)[C@@H]12,151
O=C=C1NC=CC1Br,192
OC1=C=C(Br)C=CN1,204

isomer,energy
CN1NCC(C)(N)C1=O,0
C/N=N/CC(C)(N)C=O,106
CC(=N)CNN(C)[C]O,219

isomer,energy
C=CC(Cl)CCC=O,0
C[C@H]1[C@@H](C=O)C[C@H]1Cl,2
C=CC(C=O)CCCl,5
C=CC(Cl)C/C=C/O,36

isomer,energy
N/C=C(\[SiH3])CCl,0
N=CC([SiH3])CCl,12
C=C([SiH3])C(N)Cl,18

isomer,energy
C[C@H]1CS[C@@](N)(C(N)N)O1,0
CC(O)CSC(N)=C(N)N,31
CC(O)CSC(=N)C(N)N,35
CC(CS)OC(=N)C(N)N,41
C=CCSC(N)(O)C(N)N,74